Computed reactions and their energies (electronic energies, gas phase; reactants and products apart; from a machine-learned potential, ±0.8 kcal/mol)

reaction, reaction energy (kcal/mol)
C/N=C(/C)C=S.CC1O[SiH2]S1 >> C/C(C=S)=[N+](/C)[SiH2][S-].CC=O  +13.8
C/N=C(/C)C=S.CC1O[SiH2]S1 >> C/C(=C\S)N(C)[Si@@H]1O[C@@H](C)S1  -49.7